Calculated relative energies of isomers, kJ/mol (gas phase, electronic energies; best shapes found; machine-learned potential, ±3 kJ/mol)

C[C@H]1NNC[C@@]1(F)ON < C[C@]1(ON)NNC[C@H]1F < C[C-]1N[NH2+]CC1(F)ON
0, 20, 286

C/N=C1\OC\C1=C(/C)S < C/N=C1\OCC1C(C)=S < C/N=C1\OC\C1=C(\C)S < CN=C=C(CO)C(C)=S < C=C(S)C1CO/C1=N\C
0, 1, 9, 10, 19

CB(C)O/C=N/N < CB(C)OCN=N < CB(C)O/[C-]=N/[NH3+]
0, 30, 195

CCC(CN)OS#N < CCC(CN)SN=O < CCC1CNSNO1 < CCC(CN)ON=S < CCC1CNN(S)O1
0, 61, 87, 97, 138